Calculated reaction path (gas phase, electronic energies; machine-learned potential, ±0.5 kcal/mol)

C[C@]1(Cl)[C@H](Cl)N1N → C/C(=C\Cl)N=N.Cl (loss of hydrogen chloride)

Reactant (Å):
C 1.27 -0.65 -1.02
C 0.38 -0.24 0.11
Cl 1.26 0.12 1.60
C -1.01 -0.71 0.30
Cl -1.76 -1.89 -0.76
N -0.78 0.60 -0.22
N -1.18 1.67 0.62
H 0.66 -0.88 -1.89
H 1.95 0.17 -1.27
H 1.85 -1.52 -0.74
H -1.37 -0.80 1.32
H -0.56 1.72 1.43
H -1.02 2.52 0.08

Transition state (Å), 23.8 kcal/mol above it:
C 1.04 -0.60 -1.18
C 0.10 -0.12 -0.11
Cl 1.45 0.03 1.57
C -1.01 -0.91 0.26
Cl -1.13 -2.55 -0.16
N -0.41 1.16 -0.33
N -0.78 1.71 0.79
H 0.49 -0.69 -2.12
H 1.85 0.10 -1.30
H 1.44 -1.57 -0.91
H -1.88 -0.47 0.72
H -0.27 1.41 1.63
H -1.18 2.63 0.71

Product (Å), at -4.1 kcal/mol:
C 0.59 -0.57 -1.78
C -0.19 -0.17 -0.57
Cl 0.84 0.46 3.35
C -0.72 -0.97 0.36
Cl -0.54 -2.67 0.34
N -0.48 1.23 -0.51
N -0.44 1.72 0.64
H 0.14 -0.12 -2.66
H 1.61 -0.20 -1.71
H 0.60 -1.65 -1.89
H -1.32 -0.60 1.17
H 0.33 0.96 2.26
H -0.71 2.70 0.56

Changing bonds at start, saddle and product (Å; atoms numbered as listed): C2–Cl3 1.77, 2.16, 4.10; C4–N6 1.43, 2.23, 2.37; N7–H12 1.02, 1.03, 1.95; Cl3–H12 2.43, 2.21, 1.30


C=C(CCS)[SiH2]N → C=C(C)[SiH2]N.C=S

Reactant (Å):
C 0.12 -1.89 -0.76
C -0.09 -0.62 -0.37
C -0.89 -0.31 0.86
C -0.02 0.23 2.00
S 1.09 -1.00 2.73
Si 0.61 0.76 -1.40
N -0.64 1.87 -1.77
H 0.69 -2.12 -1.65
H -0.27 -2.73 -0.19
H -1.42 -1.20 1.21
H -1.64 0.45 0.63
H 0.56 1.09 1.66
H -0.64 0.56 2.83
H 1.71 -1.35 1.59
H 1.26 0.11 -2.56
H 1.63 1.55 -0.68
H -1.46 1.57 -2.28
H -0.42 2.83 -1.98

Transition state (Å), 41.1 kcal/mol above it:
C 0.49 -1.87 -0.25
C -0.16 -0.58 -0.35
C -1.04 -0.24 0.69
C 0.18 0.23 2.12
S 1.29 -0.98 2.54
Si 0.53 0.76 -1.45
N -0.71 1.89 -1.77
H 1.14 -2.14 -1.07
H -0.17 -2.69 0.02
H -1.55 -1.04 1.21
H -1.58 0.69 0.62
H 0.57 1.16 1.73
H -0.66 0.36 2.80
H 1.14 -1.74 0.71
H 1.10 0.07 -2.63
H 1.61 1.50 -0.77
H -1.54 1.62 -2.28
H -0.47 2.85 -1.99

Product (Å), at +24.6 kcal/mol:
C 0.45 -1.93 -0.31
C -0.30 -0.63 -0.41
C -1.50 -0.47 0.16
C 0.65 0.42 2.60
S 1.68 -0.73 3.04
Si 0.49 0.77 -1.36
N -0.66 2.01 -1.61
H 0.67 -2.33 -1.29
H -0.11 -2.67 0.26
H -1.97 -1.28 0.71
H -2.04 0.47 0.09
H 0.91 1.19 1.88
H -0.36 0.47 3.01
H 1.42 -1.78 0.19
H 1.06 0.18 -2.59
H 1.60 1.38 -0.60
H -1.49 1.84 -2.16
H -0.34 2.96 -1.76

Bond lengths, start to saddle to product (Å; atoms in order): C3–C4 1.53, 1.94, 3.37; S5–H14 1.34, 1.98, 3.04; C1–H14 2.89, 1.17, 1.09


C=C1NOC2CN12 → O=CC/N=C1/CN1

Reactant (Å):
C 1.65 -0.30 -1.30
C 0.56 -0.20 -0.55
N -0.78 -0.42 -0.99
O -1.48 -0.85 0.21
C -0.83 -0.16 1.23
C -0.52 1.26 1.04
N 0.53 0.21 0.81
H 2.60 -0.00 -0.89
H 1.60 -0.66 -2.32
H -0.85 -1.23 -1.60
H -0.98 -0.63 2.18
H -0.92 1.75 0.16
H -0.31 1.88 1.89

Transition state (Å), 25.8 kcal/mol above it:
C 1.69 -0.54 -1.23
C 0.61 -0.06 -0.50
N -0.60 -0.12 -1.16
O -1.61 -0.78 0.24
C -1.11 -0.14 1.22
C -0.57 1.20 1.07
N 0.71 0.56 0.67
H 2.68 -0.14 -1.07
H 1.53 -1.22 -2.05
H -0.67 -0.94 -1.76
H -0.94 -0.70 2.15
H -1.04 1.80 0.30
H -0.42 1.75 1.99

Product (Å), at -26.8 kcal/mol:
C 1.71 -0.20 -1.54
C 0.89 0.23 -0.43
N 0.29 0.35 -1.67
O -2.30 -0.93 0.81
C -1.41 -0.49 1.49
C -0.66 0.78 1.15
N 0.71 0.38 0.81
H 2.46 0.45 -1.96
H 1.85 -1.26 -1.67
H -0.42 -0.33 -1.88
H -1.06 -1.03 2.39
H -1.18 1.28 0.33
H -0.62 1.43 2.03

Changing bonds at start, saddle and product (Å; atoms numbered as listed): N3–O4 1.45, 1.85, 3.81; C5–N7 1.47, 2.02, 2.39; C1–N3 2.46, 2.33, 1.52